Calculated start, saddle point and product (electronic energies, gas phase; machine-learned potential, ±2 kJ/mol)

COC1=C(Cl)NCO1 → C=[O+][C-](OC)C(=N)Cl (ring opening)

Reactant (Å):
C 2.352 -0.056 -0.201
O 1.399 0.460 0.738
C 0.131 0.253 0.408
C -0.894 -0.160 1.161
Cl -0.880 -0.612 2.800
N -2.109 -0.100 0.408
C -1.581 -0.030 -0.939
O -0.270 0.586 -0.862
H 3.326 0.229 0.182
H 2.274 -1.141 -0.252
H 2.194 0.377 -1.184
H -2.621 0.746 0.644
H -2.203 0.560 -1.602
H -1.433 -1.041 -1.319

Transition state (Å), 215 kJ/mol above it:
C 2.337 -0.217 -0.005
O 1.304 0.519 0.655
C 0.069 0.219 0.231
C -0.971 -0.224 1.033
Cl -0.602 -0.380 2.731
N -2.192 -0.395 0.572
C -1.426 0.469 -1.468
O -0.296 0.860 -0.906
H 3.263 0.043 0.497
H 2.152 -1.287 0.079
H 2.395 0.070 -1.056
H -2.866 -0.233 1.319
H -1.846 1.203 -2.137
H -1.634 -0.578 -1.567

Product (Å), at +180 kJ/mol:
C 2.243 -0.043 0.262
O 1.158 0.818 0.626
C -0.040 0.404 0.182
C -0.941 -0.359 0.956
Cl -0.304 -0.837 2.527
N -2.116 -0.692 0.558
C -1.402 0.672 -1.773
O -0.319 0.823 -1.038
H 3.139 0.407 0.675
H 2.094 -1.035 0.688
H 2.326 -0.108 -0.823
H -2.599 -1.245 1.257
H -1.307 1.132 -2.740
H -2.244 0.133 -1.380

Changing bonds at start, saddle and product (Å; atoms numbered as listed): N6-C7 1.45, 2.34, 2.79


NC(S)C(=O)NC[SiH3] → [NH3+]C([S-])C(=O)NC[SiH3] ([1,3] hydrogen shift)

Reactant (Å):
N -2.405 -1.915 0.104
C -1.612 -0.874 0.714
C -0.337 -0.713 -0.125
O 0.193 -1.709 -0.593
N 0.163 0.530 -0.241
C 1.416 0.793 -0.928
S -2.602 0.631 0.959
Si 2.735 1.409 0.266
H -3.074 -2.288 0.762
H -1.781 -2.653 -0.201
H -1.261 -1.105 1.728
H -0.378 1.285 0.151
H 1.254 1.506 -1.739
H 1.729 -0.148 -1.380
H -3.077 0.661 -0.293
H 2.227 2.611 0.957
H 3.965 1.755 -0.473
H 3.021 0.365 1.266

Transition state (Å), 111 kJ/mol above it:
N -2.611 -1.608 -0.113
C -1.704 -0.674 0.608
C -0.405 -0.610 -0.188
O -0.069 -1.550 -0.898
N 0.318 0.504 0.008
C 1.572 0.741 -0.690
S -2.741 0.816 0.545
Si 2.906 1.346 0.489
H -3.127 -2.205 0.520
H -2.083 -2.162 -0.789
H -1.479 -1.018 1.618
H -0.176 1.279 0.422
H 1.422 1.446 -1.513
H 1.870 -0.207 -1.137
H -3.264 -0.481 -0.344
H 2.421 2.550 1.194
H 4.124 1.681 -0.274
H 3.203 0.295 1.478

Product (Å), at +48 kJ/mol:
N -2.543 -1.625 -0.035
C -1.697 -0.593 0.704
C -0.416 -0.565 -0.141
O -0.082 -1.568 -0.780
N 0.259 0.576 -0.068
C 1.508 0.804 -0.771
S -2.597 0.913 0.886
Si 2.857 1.386 0.407
H -3.186 -2.083 0.602
H -1.898 -2.276 -0.505
H -1.437 -1.073 1.651
H -0.264 1.334 0.360
H 1.357 1.526 -1.577
H 1.795 -0.141 -1.232
H -3.091 -1.087 -0.707
H 2.402 2.602 1.107
H 4.081 1.685 -0.361
H 3.131 0.327 1.396

Changing bonds at start, saddle and product (Å; atoms numbered as listed): S7-H15 1.34, 1.66, 2.60; N1-H15 2.69, 1.32, 1.02